Calculated reactions, lowest barriers found (electronic energies, gas phase; reactants and products apart; closed-shell steps only)

# C=C1CSSC(=O)C1

| product | barrier (kcal/mol) | reaction energy (kcal/mol) | kind |
|---|---|---|---|
| C=C1CSSC1.[C-]#[O+] | 62.0 ± 2.1 | 12.4 ± 0.6 | loss of carbon monoxide |
| C=C(C=S)CC(O)=S | 66.7 ± 0.6 | 17.6 ± 0.6 |  |
| C=C1C=C(O)SSC1 | 71.9 ± 0.6 | 11.1 ± 0.6 | [1,3] hydrogen shift |
| C=C(C=S)CC(=O)S | 74.1 ± 2.1 | 15.7 ± 0.6 |  |
| C#CCSSC(=C)O | 88.9 ± 0.6 | 47.0 ± 0.6 |  |
| O=C1SSC[C@@H]2C[C@H]12 | 89.4 ± 0.6 | 6.3 ± 0.6 |  |

---

# CC(=N)[C@@H]1CN=N[C@H](C)O1

| product | barrier (kcal/mol) | reaction energy (kcal/mol) | kind |
|---|---|---|---|
| C=CC(C)=N.CC=O.N#N | 50.5 ± 0.7 | -31.2 ± 0.7 |  |
| C=NN1NC(C)=COC1C | 55.2 ± 0.8 | 23.9 ± 0.7 | [3,3] sigmatropic shift |
| C=COC(CN=N)C(C)=N | 64.0 ± 0.7 | 18.9 ± 0.7 |  |
| C=C/N=N\CC(O)C(C)=N | 73.0 ± 0.7 | 17.1 ± 0.7 |  |
| CC(=N)/C=C/N=N\C(C)O | 75.4 ± 0.7 | 13.1 ± 0.7 |  |
| C.CC(=N)C1C=NN=CO1 | 75.7 ± 0.7 | 11.7 ± 0.7 | loss of methane |
| C/C=N/N=C\C(O)C(C)=N | 77.6 ± 0.7 | -2.8 ± 0.7 |  |
| C.C[C@H]1N=NC[C@@H](C#N)O1 | 102.2 ± 0.8 | 10.7 ± 0.7 | loss of methane |

---

# CC(=O)C(N)(N)C(C)F

| product | barrier (kcal/mol) | reaction energy (kcal/mol) | kind |
|---|---|---|---|
| CC(=O)C(=N)C(C)F.N | 52.7 ± 0.6 | 12.5 ± 0.6 | loss of ammonia |
| C=CC(N)(N)C(C)=O.F | 59.7 ± 0.6 | 17.0 ± 0.6 | loss of hydrogen fluoride |
| C[C@@H](F)[C@@]1(N)N[C@]1(C)O | 62.3 ± 0.6 | 18.4 ± 0.6 |  |
| CC(=O)C(=N)N.CCF | 98.7 ± 0.6 | 10.8 ± 0.6 |  |

---

# NN1COCS1.OC1=CCOP1

| product | barrier (kcal/mol) | reaction energy (kcal/mol) | kind |
|---|---|---|---|
| OC1(NN2COCS2)CCOP1 | 55.3 ± 0.8 | -20.6 ± 0.8 | addition |
| NN1COC[C@@]2(O)POC[C@H]2S1 | 71.5 ± 2.2 | -25.1 ± 0.8 |  |
| NN1CO[C@@H]([C@]2(O)CCOP2)S1 | 82.6 ± 0.8 | -25.0 ± 0.8 | addition |

---

# N=C1CCC(N)N1

| product | barrier (kcal/mol) | reaction energy (kcal/mol) | kind |
|---|---|---|---|
| NC1=NC(N)CC1 | 50.2 ± 0.5 | -2.1 ± 0.5 | [1,3] hydrogen shift |
| N=CCCC(=N)N | 51.6 ± 0.5 | 10.2 ± 0.5 |  |
| N.N=C1CCC=N1 | 52.2 ± 0.5 | 16.8 ± 0.5 | loss of ammonia |
| N=C(N)C/C=C/N | 70.6 ± 0.5 | 12.0 ± 0.5 |  |
| N.N=C1CC=CN1 | 72.4 ± 0.5 | 17.6 ± 0.5 | loss of ammonia |
| CCC(=N)/N=C/N | 101.1 ± 2.1 | 7.5 ± 0.5 |  |

---

# FC(S)CN1CO1

| product | barrier (kcal/mol) | reaction energy (kcal/mol) | kind |
|---|---|---|---|
| O=CNCC(F)S | 37.3 ± 2.1 | -67.7 ± 0.5 |  |
| C=[N+]([O-])CC(F)S | 45.8 ± 0.5 | -9.9 ± 0.5 | ring opening |
| OC/N=C/C(F)S | 47.9 ± 0.6 | -42.7 ± 0.5 |  |
| F.S=CCN1CO1 | 51.8 ± 0.5 | 13.6 ± 0.5 | loss of hydrogen fluoride |
| OC/N=C\C(F)S | 58.4 ± 0.5 | -40.5 ± 0.5 |  |
| F.S/C=C/N1CO1 | 60.0 ± 0.5 | 12.7 ± 0.5 | loss of hydrogen fluoride |